Substituent effects on [R]C(O)CC(=O)OC, computed (gas phase, no zero-point energy; products apart; closed-shell steps only; lowest routes found; machine-learned potential, ±1.8 kJ/mol)

R = silyl: COC(=O)CC(O)[SiH3] → COC(C)=O.O=C[SiH3]

| R | barrier (kJ/mol) | reaction energy (kJ/mol) |
|---|---|---|
| carboxy | 426 | 93 |
| chloro | 398 | 56 |
| propargyl | 394 | 75 |
| silyl | 396 | 87 |
| isopropyl | 380 | 64 |